Calculated relative energies of isomers, kJ/mol (gas phase, no zero-point energy; best shapes found; ±2 kJ/mol)

C=C(NC)C(C)CNC  0
CNC/C(C)=C(\C)NC  18
CNCC1(C)NC1(C)C  27
[CH2-]/C([NH2+]C)=C(/C)CNC  266

CNC(Cl)C(C)=S  0
CC(=S)CNCCl  8
C[C@]1(S)CN[C@@H]1Cl  29
C[C@]1([C@@H](S)Cl)CN1  54
C[C@]1([S-])C[NH2+][C@@H]1Cl  134

CCC1(F)CNCN1  0
C=NCC(N)(F)CC  30
C=NC(F)(CC)CN  40
CC/C(F)=N/CNC  45
C=NCNC(F)CC  68

O=C1C=C(Cl)CNN1  0
NNCC(Cl)=C=C=O  201
OC1=C=C(Cl)CNN1  206

CC(C(=O)F)N(C)N  0
CCN(N)CC(=O)F  2
C[C@H]1N(N)C[C@@]1(O)F  72

CC1(C)CCC1=S  0
CC(C)=CCC=S  9
CC1(C)[C@H]2C[C@@]21S  105
CC(C)(S)C1=CC1  141
CC(C)=CC[C]S  200